Computed reactions, easiest found (gas phase, no zero-point energy; reactants and products apart; machine-learned potential)

reaction, reaction energy, barrier (kcal/mol)
OCS/C=C/SS >> C=O.S=CCSS  18.5 ± 0.5  39.1 ± 0.5
OCS/C=C/SS >> C=O.S/C=C/SS  19.6 ± 0.5  55.7 ± 0.5
OCS/C=C/SS >> OCSCC=S=S  6.8 ± 0.5  57.7 ± 0.6
OCS/C=C/SS >> OCSC1CS1=S  12.6 ± 0.5  57.7 ± 2.1
OCS/C=C/SS >> SSC1CSCO1  -8.9 ± 0.5  62.7 ± 0.5
OCS/C=C/SS >> SSCC1OCS1  7.2 ± 0.5  71.8 ± 0.5
C/C=C(/C)N(C)S >> C/N=C(/C)C(C)S  -12.7 ± 0.5  52.9 ± 2.1
C/C(C#N)=N/C(C)(C)O >> CC(=N)C#N.CC(C)=O  9.2 ± 0.6  47.1 ± 0.6
C/C(C#N)=N/C(C)(C)O >> CC1=NC(C)(C)OC1=N  -17.9 ± 0.6  57.6 ± 0.6
C/C(C#N)=N/C(C)(C)O >> C=C(C)O.CC(=N)C#N  20.2 ± 0.6  65.4 ± 0.6
C/C(C#N)=N/C(C)(C)O >> C=C(C#N)NC(C)(C)O  3.5 ± 0.6  66.2 ± 0.6
C/C(C#N)=N/C(C)(C)O >> C=C(C)/N=C(/C)C#N.O  15.4 ± 0.6  67.7 ± 0.6
C/C(C#N)=N/C(C)(C)O >> CC1=NC(C)(O)CC1=N  -9.9 ± 0.6  87.8 ± 0.7
C/C(C#N)=N/C(C)(C)O >> C.CC(=O)/N=C(/C)C#N  5.7 ± 0.6  91.5 ± 0.6
C=CO.C=[N+]=[N-] >> OC1CCN=N1  -36.4 ± 0.4  17.6 ± 0.4
C=CO.C=[N+]=[N-] >> OC1CN=NC1  -33.4 ± 0.4  18.9 ± 0.4
C=CO.C=[N+]=[N-] >> C[N+](=[N-])CC=O  2.2 ± 0.4  25.1 ± 0.4
C=CO.C=[N+]=[N-] >> C=NN1CC1O  -3.3 ± 0.4  31.8 ± 0.4
C=CO.C=[N+]=[N-] >> C=[NH+][N-]CC=O  -1.8 ± 0.5  33.5 ± 0.4
C=CO.C=[N+]=[N-] >> C=[N+]([NH-])CC=O  -3.5 ± 0.4  36.2 ± 0.4
C=CO.C=[N+]=[N-] >> C#[N+][N-]C(C)O  1.1 ± 0.4  38.4 ± 0.4
CCSC(=N)O.N#C/N=C\S >> CCSC(=O)NC(S)NC#N  -27.2 ± 0.8  6.1 ± 0.8
CCSC(=N)O.N#C/N=C\S >> CCS/C(O)=[NH+]/C(S)[N-]C#N  10.7 ± 0.8  12.7 ± 0.8
C=[O+][O-].CC(C)(C)/C=C\O >> CC(C)(C)[C@@H]1COO[C@@H]1O  -69.1 ± 0.4  -1.9 ± 0.4
C=[O+][O-].CC(C)(C)/C=C\O >> CC(C)(C)[C@@H]1OOC[C@@H]1O  -63.6 ± 0.4  1.1 ± 0.4
C=[O+][O-].CC(C)(C)/C=C\O >> C=O.CC(C)(C)[C@@H]1O[C@@H]1O  -83.0 ± 0.4  10.6 ± 0.4